Ring closure (ring of 5): 4 computed examples (gas phase, no zero-point energy; closed-shell steps only)

(reaction energy; kcal/mol)
C=C(C)NC#CC#CF | CC1=[NH+][C-]=C(C#CF)C1 | 12.1 ± 0.6
C=C=NC(=C=O)OC | COC1=C([O-])CC#[N+]1 | 7.9 ± 2.1
C/C=C(/F)O/C(C)=C/CC | CC[C@H]1[C-](C)[O+]=C(F)[C@@H]1C | 28.1 ± 2.1
C=C(C)SC(C)=C=N | CC1=[S+][C-](C)C(=N)C1 | 0.4 ± 0.6